Easiest reactions found, calculated (gas phase, electronic energies; products apart; from a machine-learned potential)

From C=C(O)CC#CSCBr
* C=C=CSCBr.C=C=O, activation energy 50 ± 1 kcal/mol, ΔE 16 ± 1 kcal/mol  (loss of ketene)
* C#CO.C=C=CSCBr, activation energy 81 ± 1 kcal/mol, ΔE 50 ± 1 kcal/mol
* C#CCC#CSCBr.O, activation energy 81 ± 1 kcal/mol, ΔE 33 ± 1 kcal/mol  (loss of water)

* * *

From N#CC1(F)CCCN=N1
* N#CC1(F)CCC1.N#N, activation energy 38 ± 2 kcal/mol, ΔE -41 ± 1 kcal/mol  (loss of nitrogen)
* FC1=NN=CCC1.[C-]#[NH+], activation energy 51 ± 1 kcal/mol, ΔE 24 ± 1 kcal/mol
* C#N.FC1=NN=CCC1, activation energy 54 ± 1 kcal/mol, ΔE 9 ± 1 kcal/mol  (loss of hydrogen cyanide)
* F.N#CC1=NN=CCC1, activation energy 60 ± 1 kcal/mol, ΔE 0 ± 1 kcal/mol  (loss of hydrogen fluoride)